[1,2] hydrogen shift, calculated reaction energy and barrier (electronic energies, gas phase; closed-shell steps only)

reaction energy, barrier in kcal/mol
C/C(=N\C(C)C)C(C)(F)Cl → C/C(=[NH+]\[C-](C)C)C(C)(F)Cl: 32 ± 1, 74 ± 1
C=C=C(C)OCC=C → C=C=C(C)[OH+]/C=C\[CH2-]: 77 ± 1, 88 ± 1
CN(C)C/C(N=O)=N/N → CN(C)C/C(=N/[O-])[NH+]=N: 8 ± 2, 68 ± 2
CC1(C)CNC=C1Br → CC1(C)CN[C]C1Br: 27 ± 1, 66 ± 1
C=C1NC1/C(O)=N/NCC → C=C1[NH2+][C-]1/C(O)=N/NCC: 36 ± 1, 60 ± 1
CSCOO → CSC[OH+][O-]: 43 ± 1, 52 ± 1